Easiest reactions found, calculated (electronic energies, gas phase; reactants and products apart)

product, barrier, reaction energy (eV)

Start: O=C=CS.c1cc[nH]c1
O=C1[C@@H](S)[C@@H]2C=C[C@H]1N2	1.24 ± 0.03	-0.34 ± 0.03  ([4+2] cycloaddition)
O=C(C=S)C1CC=CN1	1.32 ± 0.03	-0.12 ± 0.03  (addition)
O=C=CSC1C=CCN1	1.35 ± 0.03	0.10 ± 0.03  (addition)
O=C(C=S)C1C=CNC1	1.36 ± 0.03	-0.01 ± 0.03  (addition)
O/C(=C\S)C1C=CN=C1	1.86 ± 0.03	-0.21 ± 0.03  (addition)
Start: COC(N)(F)OC
COC(=N)OC.F	1.31 ± 0.02	0.47 ± 0.02  (loss of hydrogen fluoride)
CO.COC(=N)F	2.54 ± 0.02	0.77 ± 0.02  (loss of methanol)
CF.COC(N)=O	2.95 ± 0.02	-0.26 ± 0.02  (loss of fluoromethane)
C[NH2+]C([O-])(F)OC	3.12 ± 0.02	0.35 ± 0.02  ([1,3] shift of a group)
COC(C)(N)OF	4.47 ± 0.03	3.30 ± 0.02
Start: CN(C)/C=C/[Si](C)(C)C.NO
CN(C)C(C[Si](C)(C)C)ON	1.51 ± 0.03	-0.61 ± 0.03  (addition)
CN(C)C(C[Si](C)(C)C)NO	1.95 ± 0.03	-0.64 ± 0.03  (addition)
Start: CC#CC=C=O.c1ccncc1
CC1=C(C=C=O)[C@@H]2C=C[C@H]1C=N2	1.52 ± 0.04	-0.61 ± 0.04  ([4+2] cycloaddition)
CC#C[C@@H]1C(=O)[C@@H]2C=C[C@H]1N=C2	1.61 ± 0.04	-0.32 ± 0.04  ([4+2] cycloaddition)
CC1=C=CC(=O)[C@@H]2C=CC=N[C@H]12	1.82 ± 0.04	0.47 ± 0.04  ([4+2] cycloaddition)
CC1=C=CC(=O)[C@@H]2C=CN=C[C@H]12	1.92 ± 0.04	0.49 ± 0.04  ([4+2] cycloaddition)
Start: NO.O=C=CS
O=C(CS)[NH2+][O-]	0.64 ± 0.02	-0.32 ± 0.02  (addition)
NOC(=O)CS	1.70 ± 0.02	-1.64 ± 0.02  (addition)
Start: CO/C=C/N(C)C.c1c[nH]cn1
COCC(C1N=CC=N1)N(C)C	1.52 ± 0.04	-0.18 ± 0.04  (addition)
Start: FB(F)F.O=C=COC(F)(F)F
FB(F)O/C(F)=C\OC(F)(F)F	1.06 ± 0.04	-0.45 ± 0.04
FC(F)(F)F.O=C=COB(F)F	2.93 ± 0.04	0.13 ± 0.04
F.O=C=C([O+]=C(F)F)[B-](F)(F)F	3.00 ± 0.04	2.54 ± 0.04
Start: CCC(C=O)C1=C(O)C1
C=C([C]O)C(C=O)CC	1.35 ± 0.02	0.58 ± 0.02  (ring opening)
CCC(C=O)C(C)=C=O	2.60 ± 0.02	-1.61 ± 0.02
C=O.CC/C=C1/CC1=O	3.04 ± 0.02	0.84 ± 0.02  (loss of formaldehyde)
CC[C@@H](C=O)[C@H]1CC1=O	3.08 ± 0.02	-0.74 ± 0.02
CC[C@@H]1CO[C@@]2(O)C=C12	3.38 ± 0.09	0.71 ± 0.02
Start: CC(Cl)C/C=C\N
C/C=C/C=C\N.Cl	2.15 ± 0.02	0.70 ± 0.02  (loss of hydrogen chloride)
CC1CC=CN1.Cl	2.49 ± 0.02	0.42 ± 0.02  (loss of hydrogen chloride)
CC(Cl)/C=C\C=N.[H][H]	2.95 ± 0.02	1.51 ± 0.02  (loss of hydrogen)
C=CC=N.CCCl	2.98 ± 0.02	0.99 ± 0.02
C=CCN.C=CCl	3.00 ± 0.02	1.54 ± 0.02
CC(Cl)CCC=N	3.05 ± 0.02	-0.05 ± 0.02  ([1,3] hydrogen shift)
Start: CS(=O)C=C=O.Oc1ccccc1
C[S+]1C=C([O-])C2C=CC(O)=CC2O1	1.69 ± 0.04	0.81 ± 0.04  ([4+2] cycloaddition)
C[S+]1C=C([O-])C2C=C(O)C=CC2O1	2.05 ± 0.04	0.88 ± 0.04  ([4+2] cycloaddition)
C[S+](O)/C=C(\[O-])c1ccccc1O	2.17 ± 0.04	-0.95 ± 0.04  (addition)
C[S+](C#C[O-])OC1CC=CC=C1O	2.63 ± 0.04	1.54 ± 0.04  (addition)
C[S+](C#C[O-])OC1C=CC(O)=CC1	2.87 ± 0.04	1.66 ± 0.04  (addition)
Start: C=P.O=C=CC=O
O=C=CC(=O)CP	0.96 ± 0.02	-1.29 ± 0.02  (addition)
CPOC=C=C=O	0.96 ± 0.02	-0.70 ± 0.02  (addition)
O=C=C=COCP	1.46 ± 0.02	0.14 ± 0.02  (addition)
O=CC#COCP	1.89 ± 0.02	0.97 ± 0.02  (addition)
Start: CS[C@@]1(N)CC[C@@H](Cl)C(=N)O1
CSC(=N)CCC(Cl)C(=N)O	1.41 ± 0.03	-0.04 ± 0.03
CS.N=C1CCC(Cl)C(=N)O1	2.18 ± 0.03	0.58 ± 0.03  (loss of methanethiol)
CS[C@](N)(O)CC[C@@H](Cl)C#N	2.61 ± 0.03	0.21 ± 0.03
CSC1(N)CC=CC(=N)O1.Cl	2.71 ± 0.03	0.52 ± 0.03  (loss of hydrogen chloride)
CSC1(N)CCC(Cl)=C(N)O1	2.92 ± 0.03	0.09 ± 0.03  ([1,3] hydrogen shift)